Calculated reaction energies (gas phase, electronic energies; products apart; closed-shell steps only; ±0.8 kcal/mol)

reaction, reaction energy (kcal/mol)
CCC1=CC1(C=O)/N=C(/N)O -> CCC1=CC1(C=O)NC(N)=O | -14.3
CCC1=CC1(C=O)/N=C(/N)O -> C=C(CC)/C(C=O)=N/C(N)=O | -34.6
CCC1=CC1(C=O)/N=C(/N)O -> CC/C=C/C(C=O)=N/C(N)=O | -35.5
CCC1=CC1(C=O)/N=C(/N)O -> CCC1=CC1(C=O)NC(=N)O | 2.6
CCC1=CC1(C=O)/N=C(/N)O -> CC=C=CC(=C/O)/N=C(/N)O | -8.4
CCC1=CC1(C=O)/N=C(/N)O -> CCC1=CC1(C=O)N=C=N.O | 24.4
CCC1=CC1(C=O)/N=C(/N)O -> CC=C=C/C(C=O)=N/C(N)O | 7.2
CCC1CNOC1(C)C -> C=C(C)C(CC)CNO | 14.6